Calculated reactions, lowest barriers found (gas phase, no zero-point energy; products apart; ±0.6 kcal/mol)

From C=C(CO/C=C/O)C(=O)OC
1. C=C(CC(O)C=O)C(=O)OC; barrier 29 kcal/mol   ΔE = -23 kcal/mol
2. COC(=O)/C(C)=C\O/C=C/O; barrier 78 kcal/mol   ΔE = -1 kcal/mol


From C=C(CC)SNC=O
1. CC/C(C)=[S+]/N=C\[O-]; barrier 44 kcal/mol   ΔE = 15 kcal/mol
2. CCC(=S)COC=N; barrier 44 kcal/mol   ΔE = 7 kcal/mol
3. CCC(C)=S.N=C=O; barrier 58 kcal/mol   ΔE = -5 kcal/mol
4. C/C=C1\CC(O)NS1; barrier 58 kcal/mol   ΔE = 4 kcal/mol
5. C/C=C1/COCNS1; barrier 62 kcal/mol   ΔE = 16 kcal/mol
6. C/C=C1\COCNS1; barrier 63 kcal/mol   ΔE = 13 kcal/mol
7. CCC1COC=NS1; barrier 78 kcal/mol   ΔE = 0 kcal/mol